Computed reactions, easiest found (electronic energies, gas phase; reactants and products apart; closed-shell steps only; machine-learned potential)

**Br.C=C(C)COS(C)(=O)=O**
- CC(C)(Br)COS(C)(=O)=O: barrier 30.2 ± 0.7 kcal/mol, ΔE = -22.3 ± 0.7 kcal/mol
- CC(CBr)COS(C)(=O)=O: barrier 40.4 ± 0.7 kcal/mol, ΔE = -19.5 ± 0.7 kcal/mol

---

**CSCOS(C)(=O)=O.Cl**
- CCl.CSCOS(=O)O: barrier 70.9 ± 0.7 kcal/mol, ΔE = +11.7 ± 0.6 kcal/mol
- CSCOS(C)=O.OCl: barrier 80.3 ± 0.6 kcal/mol, ΔE = +58.0 ± 0.6 kcal/mol

---

**C#N.CS(=O)(=O)OCOC(F)(F)F**
- CS(=O)(=O)O/C=N\COC(F)(F)F: barrier 45.6 ± 0.9 kcal/mol, ΔE = -7.6 ± 0.9 kcal/mol
- C=S(=O)(OC=N)OCOC(F)(F)F: barrier 58.1 ± 0.9 kcal/mol, ΔE = +44.2 ± 0.9 kcal/mol

---

**C#N.CS(=O)(=O)OCC#N**
- CS(=O)(=O)OC=C=NC=N: barrier 48.9 ± 0.7 kcal/mol, ΔE = +21.5 ± 0.7 kcal/mol
- CS(=O)(O)(C#N)OCC#N: barrier 56.0 ± 0.8 kcal/mol, ΔE = +48.3 ± 0.7 kcal/mol
- C=S(=O)(OC=N)OCC#N: barrier 58.3 ± 0.7 kcal/mol, ΔE = +46.8 ± 0.7 kcal/mol
- [C-]#[N+]C(=N)COS(C)(=O)=O: barrier 63.6 ± 0.7 kcal/mol, ΔE = +7.2 ± 0.7 kcal/mol

---

**CP(C)COS(C)(=O)=O.F**
- CP(C)CO.CS(=O)(=O)F: barrier 54.0 ± 0.7 kcal/mol, ΔE = +4.6 ± 0.7 kcal/mol
- CF.CP(C)COS(=O)O: barrier 80.4 ± 0.8 kcal/mol, ΔE = +18.6 ± 0.7 kcal/mol
- CF.CP(C)CO.O=S=O: barrier 85.2 ± 0.7 kcal/mol, ΔE = +20.3 ± 0.7 kcal/mol
- C.CP(C)COS(=O)(=O)F: barrier 102.0 ± 0.7 kcal/mol, ΔE = +2.4 ± 0.7 kcal/mol

---

**CS(=O)(=O)OCC#N.OO**
- CS(=O)(O)(OO)OCC#N: barrier 40.0 ± 0.8 kcal/mol, ΔE = +28.5 ± 0.7 kcal/mol
- CS(=O)(=O)OCC(=N)OO: barrier 49.6 ± 0.7 kcal/mol, ΔE = -16.3 ± 0.7 kcal/mol
- COO.N#CCOS(=O)O: barrier 77.6 ± 0.7 kcal/mol, ΔE = +13.3 ± 0.7 kcal/mol

---

**CS(=O)(=O)OCCl.OO**
- CS(=O)(O)(OO)OCCl: barrier 42.1 ± 0.7 kcal/mol, ΔE = +30.6 ± 0.6 kcal/mol
- CS(=O)(=O)OO.OCCl: barrier 52.5 ± 0.6 kcal/mol, ΔE = -1.6 ± 0.6 kcal/mol

---

**CS(=O)(=O)OCc1ccco1.S**
- CS(=O)(O)(S)OCc1ccco1: barrier 42.9 ± 0.8 kcal/mol, ΔE = +42.5 ± 0.8 kcal/mol
- CS(=O)(=O)OC[C@H]1OC=C[C@@H]1S: barrier 49.8 ± 2.2 kcal/mol, ΔE = -3.3 ± 0.8 kcal/mol
- CS(=O)(=O)OCC1=CCC(S)O1: barrier 51.4 ± 0.8 kcal/mol, ΔE = -3.6 ± 0.8 kcal/mol
- CS(O)(OS)OCc1ccco1: barrier 75.8 ± 0.9 kcal/mol, ΔE = +47.5 ± 0.9 kcal/mol

---

**BO.CC(=O)CCOS(C)(=O)=O**
- CC(CCOS(C)(=O)=O)OBO: barrier 15.9 ± 0.8 kcal/mol, ΔE = -49.1 ± 0.8 kcal/mol
- CCC(C)=O.CS(=O)(=O)OBO: barrier 54.1 ± 0.8 kcal/mol, ΔE = -47.9 ± 0.8 kcal/mol

---

**BO.COCOS(C)(=O)=O**
- COCO[SH](C)(=O)OBO: barrier 34.1 ± 0.7 kcal/mol, ΔE = +7.0 ± 0.7 kcal/mol
- BOS(C)(=O)(O)OCOC: barrier 40.5 ± 0.7 kcal/mol, ΔE = +38.9 ± 0.7 kcal/mol
- C.COCOS(=O)OBO: barrier 61.2 ± 0.7 kcal/mol, ΔE = -38.0 ± 0.7 kcal/mol
- COCOS(C)(O)OBO: barrier 80.3 ± 0.7 kcal/mol, ΔE = -7.3 ± 0.7 kcal/mol

---

**CS(=O)(=O)OCOc1ccccc1.NO**
- CS(=O)(O)(NO)OCOc1ccccc1: barrier 56.3 ± 1.1 kcal/mol, ΔE = +44.6 ± 1.1 kcal/mol
- CS(=O)(=O)OCOc1ccccc1O.N: barrier 86.9 ± 2.3 kcal/mol, ΔE = -39.6 ± 1.1 kcal/mol

---

**COS(C)(=O)=O.NO**
- COS(C)(=O)(O)ON: barrier 41.9 ± 0.6 kcal/mol, ΔE = +36.3 ± 0.6 kcal/mol